Calculated reactions, lowest barriers found (gas phase, no zero-point energy; products apart; closed-shell steps only)

C/C=C1\N[C@@H]2C[C@H]1[Si@H]2C

| product | reaction energy (kcal/mol) | barrier (kcal/mol) | kind |
|---|---|---|---|
| C=CC1=CCC([SiH2]C)N1 | -5.3 ± 0.6 | 54.7 ± 0.6 |  |
| C/C=C1\[NH2+][C@@H]2[CH-][C@H]1[Si@H]2C | 67.9 ± 0.7 | 73.3 ± 0.6 | hydrogen shift |
| C/C=C1\N=C[Si@H](C)[C@@H]1C | -15.3 ± 0.6 | 94.2 ± 0.6 |  |


CC/C(F)=C\SN

| product | reaction energy (kcal/mol) | barrier (kcal/mol) | kind |
|---|---|---|---|
| C/C=C(/F)C=S.N | 8.9 ± 0.5 | 50.8 ± 0.5 | loss of ammonia |
| CCC#CSN.F | 25.6 ± 0.5 | 70.7 ± 0.5 | loss of hydrogen fluoride |
| CC=C=CSN.F | 26.4 ± 0.5 | 74.4 ± 0.5 | loss of hydrogen fluoride |
| CCC(F)C=S=N | 19.8 ± 0.5 | 78.4 ± 0.5 | [1,4] hydrogen shift |


N/N=C\S

| product | reaction energy (kcal/mol) | barrier (kcal/mol) | kind |
|---|---|---|---|
| S.[C-]#[N+]N | 33.9 ± 0.3 | 60.5 ± 0.3 | loss of hydrogen sulfide |
| N=NC=S.[H][H] | 44.7 ± 0.3 | 65.3 ± 0.3 | loss of hydrogen |
| [NH-]/[NH+]=C\S | 22.4 ± 0.3 | 68.0 ± 0.3 | [1,2] hydrogen shift |
| NN[C]S | 29.8 ± 0.3 | 70.7 ± 0.3 | [1,2] hydrogen shift |